Calculated relative energies of isomers, kJ/mol (gas phase, no zero-point energy; best shapes found)

isomer,energy
C/C=C\C(=C/F)C(=O)C(F)(F)F,0
C=C/C=C(\CF)C(=O)C(F)(F)F,3 ± 4
C=C(/C=C\CF)C(=O)C(F)(F)F,11 ± 4
C/C=C\C(=C\F)C(=O)C(F)(F)F,15 ± 4
C=C(C(=O)C(F)(F)F)[C@H]1C[C@H]1F,43 ± 4
C=C=C/C(CF)=C(\O)C(F)(F)F,83 ± 4
C=CC1OC(C(F)(F)F)=C1CF,107 ± 4
O/C(=C(/CF)C1C=C1)C(F)(F)F,177 ± 4

---

isomer,energy
N#CC1=CC=CCO1,0
C=C1CC=C(C#N)O1,6 ± 2
C=C/C=C\C(=O)C#N,17 ± 2
OC1=C=NC=CC=C1,148 ± 2
N#C/C(O)=C/C1C=C1,184 ± 2

---

isomer,energy
C[C@@H]1CO[C@@H](C)[C@@]1(N)O,0
C=C(C)[C@](N)(O)[C@H](C)O,28 ± 3
C=C(C)C([NH3+])(O)[C-](C)O,351 ± 3

---

isomer,energy
C[C@H]1CC(=O)O[C@@H]1O,0
CC(C=O)CC(=O)O,18 ± 1
CC(CC=O)C(=O)O,24 ± 1
CCCC(=O)OC=O,36 ± 1
C[C@H]1C=C(O)O[C@@H]1O,105 ± 1
CC(C=C=O)C(O)O,126 ± 1

---

isomer,energy
CCSC(=O)N(N)CNO,0
CCSC(=O)ONCNN,33 ± 3
CCSC1(O)N(N)CN1O,134 ± 3

---

isomer,energy
C=C(CC)OC=O,0
C/C=C1\COCO1,63 ± 1
CC#CCOCO,158 ± 1

---

isomer,energy
O=C1C=CCC[SiH2]1,0
[SiH3]C1=CC=CCO1,78 ± 2
C=C/C=C\C(=O)[SiH3],108 ± 2
C=CC=C=C(O)[SiH3],178 ± 2
C/C=C\C1[SiH2]C1=O,193 ± 2
C=CCC1[SiH2]C1=O,200 ± 2

---

isomer,energy
CC1(S)C=NCN=N1,0
C[C@]12N=NCN[C@H]1S2,13 ± 2
CC1([S-])C=NCN=[NH+]1,75 ± 2

---

isomer,energy
CN1CC[C@H]2OC(=N)C[C@H]21,0
CNCCC1C=CC(=N)O1,43 ± 3
CN1CCC(O)C=CC1=N,46 ± 3
CNCCC(=O)CC=C=N,129 ± 3
C=CC(CCNC)OC#N,150 ± 3

---

isomer,energy
CO[Si](C)(O)CC(=O)F,0
CO[Si@](C)(O)[C@@H](F)C=O,115 ± 3
CO[Si](C)(O)C(=O)CF,124 ± 3
CO[Si@](C)(O)[C@]1(F)CO1,185 ± 3